[R]C=CCOC=C ([1,4] hydrogen shift): calculated barriers for 5 substituents R (gas phase, electronic energies; closed-shell steps only; lowest routes found; machine-learned potential)

R = silyl: C=COC/C=C/[SiH3] → C/C=[O+]\[CH-]/C=C/[SiH3]

| R | barrier (eV) | reaction energy (eV) |
|---|---|---|
| silyl | 2.40 ± 0.02 | 1.49 ± 0.02 |
| dihydroxyboryl | 2.38 ± 0.03 | 1.36 ± 0.03 |
| chloromethyl | 2.38 ± 0.02 | 1.53 ± 0.03 |
| methoxymethyl | 2.48 ± 0.02 | 1.58 ± 0.02 |
| trifluoromethyl | 2.37 ± 0.03 | 1.50 ± 0.03 |